[R]COCOC with hydroxyborane: calculated barriers against R (gas phase, no zero-point energy; relative to separate molecules; closed-shell steps only; lowest routes found; machine-learned potential, ±0.6 kcal/mol)

R = tert-butyl: BO.COCOCC(C)(C)C → C.CC(C)(C)COCOBO

barrier, kcal/mol
BO.COCOC → C.COCOBO: 56.9
BO.COCOCN → C.NCOCOBO: 61.2
BO.COCOCN(C)C → C.CN(C)COCOBO: 65.5
BO.CCOCOC → C.CCOCOBO: 62.5
BO.COCOCC(C)(C)C → C.CC(C)(C)COCOBO: 56.1
BO.COCOCCO → C.OBOCOCCO: 64.5